Calculated reaction energies (gas phase, electronic energies; relative to separate molecules; closed-shell steps only; ±0.6 kcal/mol)

**C=C/C=C\F.CN(C)C**

| product | reaction energy (kcal/mol) | kind |
|---|---|---|
| C=C[C@@H](C)[C@H](F)N(C)C | -29 |  |
| CC(/C=C\F)CN(C)C | -22 |  |

**C=C/C=C/C(F)F.CN(C)C**

| product | reaction energy (kcal/mol) | kind |
|---|---|---|
| C/C=C\C(CN(C)C)C(F)F | -23 | addition |